Computed reactions, easiest found (gas phase, no zero-point energy; relative to separate molecules; products apart, ions in contact; closed-shell steps only; from a machine-learned potential)

Reactions of C=C(/C=N/C)NN
* C/N=C/[C-](C)[NH+]=N, barrier 198 ± 2 kJ/mol; ΔE 30 ± 2 kJ/mol
* C/N=C/C(C)=N\N, barrier 249 ± 2 kJ/mol; ΔE -33 ± 2 kJ/mol
* C=C=C[N-]C.N=[NH2+], barrier 337 ± 9 kJ/mol; ΔE 333 ± 9 kJ/mol
* C=N/C=C(\C)NN, barrier 337 ± 2 kJ/mol; ΔE 10 ± 2 kJ/mol

---

Reactions of NC/C(C#CCl)=C1/NO1
* NCC1(C#CCl)NC1=O, barrier 47 ± 9 kJ/mol; ΔE -179 ± 3 kJ/mol

---

Reactions of CP(Cl)C1=NC1Cl
* [C-]#[N+]C(Cl)P(C)Cl, barrier 154 ± 2 kJ/mol; ΔE -47 ± 2 kJ/mol
* CP(Cl)C1(Cl)C=N1, barrier 161 ± 2 kJ/mol; ΔE 13 ± 2 kJ/mol
* CP1=NC=1C(Cl)Cl, barrier 242 ± 2 kJ/mol; ΔE 33 ± 2 kJ/mol
* C=PC1=NC1Cl.Cl, barrier 278 ± 2 kJ/mol; ΔE 160 ± 2 kJ/mol

---

Reactions of C=CC(N)(P)/C(F)=C/CCC
* CCC/C=C(\F)[C@@]1(N)P[C@@H]1C, barrier 243 ± 9 kJ/mol; ΔE -32 ± 3 kJ/mol
* C/C=C(\N)P.CCCC#CF, barrier 368 ± 3 kJ/mol; ΔE 203 ± 3 kJ/mol
* C=C.CCC/C=C(\F)C(=N)P, barrier 432 ± 3 kJ/mol; ΔE 81 ± 3 kJ/mol
* CCCC1=C(F)C(N)(P)CC1, barrier 445 ± 3 kJ/mol; ΔE -83 ± 3 kJ/mol

---

Reactions of C=CC1CNCCC1=C
* C=C[C-]1C[NH2+]CCC1=C, barrier 263 ± 3 kJ/mol; ΔE 210 ± 3 kJ/mol
* C1=C2CCCC2CNC1, barrier 287 ± 9 kJ/mol; ΔE -71 ± 3 kJ/mol
* C1=C2CNCCC2CC1, barrier 290 ± 3 kJ/mol; ΔE -76 ± 3 kJ/mol
* C=C[C@@]12CNCC[C@@H]1C2, barrier 301 ± 3 kJ/mol; ΔE 30 ± 3 kJ/mol
* C=C1CCN2C[C@@H]1[C@@H]2C, barrier 334 ± 3 kJ/mol; ΔE 51 ± 3 kJ/mol

---

Reactions of C=C(CS)NN.ClC1C=NCO1
* NN/C(=C/S)C[C@@H]1NCO[C@H]1Cl, barrier 111 ± 4 kJ/mol; ΔE -89 ± 4 kJ/mol
* N/N=C(/CS)C[C@@H]1NCO[C@@H]1Cl, barrier 128 ± 4 kJ/mol; ΔE -119 ± 4 kJ/mol
* C[C@@](CS)(NN)[C@@H]1N=CO[C@H]1Cl, barrier 130 ± 4 kJ/mol; ΔE -139 ± 4 kJ/mol
* NN[C@@H](CS)C[C@@]1(Cl)C=NCO1, barrier 368 ± 4 kJ/mol; ΔE -103 ± 4 kJ/mol

---

Reactions of C[C@@H]([C@H](CN)[C@H](C)O)[C@H](C)O
* C.C[C@H](O)[C@@H](CN)[C@H](C)C=O, barrier 358 ± 3 kJ/mol; ΔE 50 ± 3 kJ/mol
* CC=O.C[C@H](O)[C@@H](C)CCN, barrier 370 ± 3 kJ/mol; ΔE 63 ± 3 kJ/mol

---

Reactions of CC(=N)CCCl
* C=CC(C)=N.Cl, barrier 253 ± 2 kJ/mol; ΔE 74 ± 2 kJ/mol
* C/C(N)=C/CCl, barrier 269 ± 2 kJ/mol; ΔE 6 ± 2 kJ/mol
* C[C@@]1(N)C[C@H]1Cl, barrier 298 ± 2 kJ/mol; ΔE 66 ± 2 kJ/mol
* CC(=N)C(C)Cl, barrier 309 ± 2 kJ/mol; ΔE -1 ± 2 kJ/mol
* CC1=NCC1.Cl, barrier 313 ± 2 kJ/mol; ΔE 115 ± 2 kJ/mol
* CC#N.CCCl, barrier 423 ± 2 kJ/mol; ΔE 22 ± 2 kJ/mol
* C.N#CCCCl, barrier 427 ± 2 kJ/mol; ΔE 26 ± 2 kJ/mol

---

Reactions of CC[C@@H]1O[C@H]1/N=C/OC
* CC[C@H]1C=N[C@H](OC)O1, barrier 161 ± 3 kJ/mol; ΔE -71 ± 3 kJ/mol
* CCC(=O)/C=N\COC, barrier 195 ± 3 kJ/mol; ΔE -22 ± 3 kJ/mol
* CC[C@@H]1O[C@H]1N(C)C=O, barrier 243 ± 3 kJ/mol; ΔE -62 ± 3 kJ/mol
* C/C=C\C(O)/N=C/OC, barrier 261 ± 3 kJ/mol; ΔE -29 ± 3 kJ/mol
* CCCC(=O)/N=C/OC, barrier 272 ± 9 kJ/mol; ΔE -126 ± 3 kJ/mol

---

Reactions of C#CCF.N[C@@H]1[C@@H]2C[C@]12F
* FC/C=C\N[C@@H]1[C@@H]2C[C@]12F, barrier 298 ± 9 kJ/mol; ΔE -164 ± 3 kJ/mol

---

Reactions of C/N=C(\C)C(=O)C(P)CN
* C/N=C(\C)[C@@]1(O)P[C@@H]1CN, barrier 217 ± 9 kJ/mol; ΔE 39 ± 3 kJ/mol
* C/N=C(\C)C=O.NCC=P, barrier 293 ± 3 kJ/mol; ΔE 126 ± 3 kJ/mol
* C=[N+]1[C-](C)[C@@]1(O)[C@H](P)CN, barrier 376 ± 3 kJ/mol; ΔE 268 ± 3 kJ/mol
* C/N=C(C)/C([O-])=C/P[NH2+]C, barrier 450 ± 3 kJ/mol; ΔE 79 ± 3 kJ/mol

---

Reactions of CC(C#N)CO.Fc1noson1Cl
* CC(=C=NC1(F)NOSON1Cl)CO, barrier 170 ± 4 kJ/mol; ΔE 22 ± 4 kJ/mol
* CC(C#N)CO/C(F)=N\OSONCl, barrier 219 ± 4 kJ/mol; ΔE -70 ± 4 kJ/mol